Easiest reactions found, calculated (electronic energies, gas phase; products apart; closed-shell steps only; from a machine-learned potential)

From C[C@]1(CN)CC[C@@H]1F

| product | barrier (kJ/mol) | reaction energy (kJ/mol) | kind |
|---|---|---|---|
| CC1(CN)C=CC1.F | 273 ± 2 | +85 ± 2 | loss of hydrogen fluoride |

From C/C=C(/C)C(C)(C)OC

| product | barrier (kJ/mol) | reaction energy (kJ/mol) | kind |
|---|---|---|---|
| C=CC(C)=C(C)C.CO | 266 ± 2 | +59 ± 2 | loss of methanol |
| C=C(C)/C(C)=C\C.CO | 274 ± 2 | +61 ± 2 | loss of methanol |
| C.C=C/C(C)=C(\C)OC | 337 ± 2 | +65 ± 2 | loss of methane |
| [CH2-][OH+]C(C)(C)/C(C)=C\C | 375 ± 2 | +343 ± 2 | [1,2] hydrogen shift |
| C/C=C(/C)CC(C)OC | 541 ± 2 | -5 ± 2 |  |

From CCC(C)/C(Cl)=C/F

| product | barrier (kJ/mol) | reaction energy (kJ/mol) | kind |
|---|---|---|---|
| C/C=C(/Cl)CF.C=C | 259 ± 2 | +117 ± 2 | loss of ethylene |
| CCC(C)=C=CF.Cl | 325 ± 2 | +125 ± 2 | loss of hydrogen chloride |
| CCC(C)/C=C(/F)Cl | 442 ± 3 | +2 ± 2 |  |

From C=N[C@]1(C)O[C@@]1(C)Cl

| product | barrier (kJ/mol) | reaction energy (kJ/mol) | kind |
|---|---|---|---|
| C=NC(C)(Cl)C(C)=O | 96 ± 2 | -78 ± 2 |  |
| C=C(Cl)O/C(C)=N\C | 204 ± 2 | -11 ± 2 |  |
| C=NC(C)(O)C(=C)Cl | 261 ± 2 | -20 ± 2 |  |

From O=C(C#CCl)NS

| product | barrier (kJ/mol) | reaction energy (kJ/mol) | kind |
|---|---|---|---|
| O/C(C#CCl)=[NH+]\[S-] | 49 ± 2 | +29 ± 2 | [1,4] hydrogen shift |
| [O-]C(=C=CCl)[NH+]=S | 163 ± 2 | +126 ± 9 | [1,5] hydrogen shift |
| O/C(C#CCl)=N/S | 182 ± 2 | +32 ± 2 | [1,3] hydrogen shift |
| O=C=C=C(Cl)NS | 247 ± 2 | -19 ± 2 | [1,3] shift of a group |

From COC1(C)CNC1=C=S

| product | barrier (kJ/mol) | reaction energy (kJ/mol) | kind |
|---|---|---|---|
| C=[O+]C1(C)CN/C1=C\[S-] | 166 ± 9 | +106 ± 9 | [1,5] hydrogen shift |
| C/[O+]=C(/C)CNC#C[S-] | 180 ± 9 | +158 ± 9 | ring opening |
| COC1(C)CN=C1C=S | 252 ± 9 | -41 ± 3 | [1,3] hydrogen shift |
| C=C1CNC1=C=S.CO | 294 ± 3 | +86 ± 3 | loss of methanol |

From C=COC(N)=S

| product | barrier (kJ/mol) | reaction energy (kJ/mol) | kind |
|---|---|---|---|
| C=COC(=N)S | 189 ± 2 | +53 ± 2 | [1,3] hydrogen shift |
| CC=O.N=C=S | 212 ± 2 | +27 ± 2 | loss of acetaldehyde |
| C=CO.N=C=S | 233 ± 2 | +66 ± 2 |  |
| C#C.NC(=O)S | 235 ± 2 | +113 ± 2 | loss of acetylene |
| N[C@]12O[C@H]1CS2 | 261 ± 2 | +124 ± 2 |  |
| NC(=S)CC=O | 280 ± 2 | -39 ± 2 | [1,3] shift of a group |

From C=CC1(C)OCC[SiH2]1

| product | barrier (kJ/mol) | reaction energy (kJ/mol) | kind |
|---|---|---|---|
| C/C=C(\C)[SiH2]CC=O | 260 ± 3 | -42 ± 2 |  |
| C=CC(=C)[SiH2]CCO | 269 ± 2 | +17 ± 2 |  |
| C=CC1(C)[OH+]CC[SiH-]1 | 301 ± 2 | +254 ± 2 | hydrogen shift |
| C=C=C(C)[SiH2]CCO | 310 ± 2 | +55 ± 2 |  |
| C=C[SiH2]C(C)(O)C=C | 311 ± 2 | +35 ± 2 |  |
| C[C@H]1[C@@H]2CO[C@@]1(C)[SiH2]2 | 423 ± 2 | +38 ± 2 |  |